Lowest calculated barriers found (electronic energies, gas phase; relative to separate molecules; ±4 kJ/mol)

CC=C=C=C=O.CCC(N)N1C=CO1
  CC[C@@H](N)N1O[C@H]2[C@H](C)C#CC(=O)[C@H]21   ΔE = -79 kJ/mol   Ea = 102 kJ/mol  ([4+2] cycloaddition)
  CC[C@@H](N)N1O[C@H]2C(=O)C#C[C@@H](C)[C@H]21   ΔE = -89 kJ/mol   Ea = 104 kJ/mol  ([4+2] cycloaddition)
  CC[C@@H](N)N1O[C@H]2C(=O)C#C[C@H](C)[C@H]21   ΔE = -69 kJ/mol   Ea = 116 kJ/mol  ([4+2] cycloaddition)